Isomers by computed energy, kcal/mol (electronic energies, gas phase; best shapes found; ±0.7 kcal/mol)

| isomer | energy |
|---|---|
| O=C(CC(O)CCl)CC(F)(F)F | 0.0 |
| O/C(=C\C(O)CCl)CC(F)(F)F | 6.0 |
| O/C(=C\C(F)(F)F)CC(O)CCl | 8.8 |
| O/C(=C/C(O)CCl)CC(F)(F)F | 9.8 |
| O[C@]1(CC(F)(F)F)C[C@@H](CCl)O1 | 12.5 |

---

| isomer | energy |
|---|---|
| C=C(O)C1(C)CS1 | 0.0 |
| C=C1CSC1(C)O | 0.6 |
| C=C(O)C(=C)CS | 3.1 |
| OC1=C(CS)CC1 | 8.0 |
| CC1(CS)CC1=O | 16.5 |